Calculated reaction energies (gas phase, no zero-point energy; products apart; ±0.02 eV)

product, reaction energy (eV)

From CC1=CSN=CC1S
C[C@@H]1C=S=N[C@H]2S[C@@H]12	1.06
C#N.C/C(C=S)=C/S	0.88  (retro-[4+2] cycloaddition)
C[C@@]12CSN=C[C@@H]1S2	0.07
CC1=CSN[C@@H]2S[C@H]12	0.32

* * *

From C[C@]1(F)S[C@@]1(C)N
CC(=[NH2+])C(C)(F)[S-]	0.69  (ring opening)
C=C(N)C(C)(F)S	0.14
CC(C)(N)C(F)=S	-0.03
C=C(F)C(C)(N)S	0.35

* * *

From C=N[C@@H](O)[C@]1(C)CC1=C
C=C1CC1(C)C=O.C=N	0.52
C=CC/C(C)=C(\O)N=C	-0.85

* * *

From CC(=N)OC1OCC2=C1CC2
CC(=O)NC12CCC1=COC2	-0.77  ([3,3] sigmatropic shift)
C1=C2CCC2=CO1.CC(=N)O	0.15
CC#N.OC1OCC2=C1CC2	0.37
C=C(N)OC1OCC2=C1CC2	0.49  ([1,3] hydrogen shift)

* * *

From C#Cc1nc(=N)[nH]o1
C#CC(=O)N=C1NN1	0.85  ([1,5] shift of a group)
C#Cc1nc(N)no1	-0.93  ([1,3] hydrogen shift)
C#C/C(=N/C#N)ON	0.81
C#Cc1[nH+]c(=N)[n-]o1	0.63  (hydrogen shift)
C=C=C=NC(=N)N=O	1.85

* * *

From CC1=C(Cl)C(=O)N1
CC(=N)C(Cl)=C=O	-0.10  (ring opening)
CC#CCl.N=C=O	0.68  (retro-[2+2] cycloaddition)
C=C(N)C(Cl)=C=O	0.19
CC1=C(Cl)C(O)=N1	1.37  ([1,3] hydrogen shift)